Loss of ammonia, calculated (electronic energies, gas phase; products apart; closed-shell steps only; from a machine-learned potential, ±0.6 kcal/mol)

barrier, reaction energy in kcal/mol
CN1CC=CC(N)C1=O → Cn1ccccc1=O.N: 49, -5
CC(N)NC1(N)CN(C)C1 → C/C=N/C1(N)CN(C)C1.N: 55, +12
NOCC1N=C1F → N.O=CC1N=C1F: 63, -32
CCC(C)PN → CCC(C)=P.N: 64, +24
CCN(N)C(O)(Cl)CO → C/C=N/C(O)(Cl)CO.N: 73, -14
CO[C@@](C)(N)[C@H](O)PC → C=C(OC)C(O)PC.N: 74, +19